Calculated relative energies of isomers, kJ/mol (electronic energies, gas phase; best shapes found)

isomer,energy
C/C=C/[SiH2]CC(C)C,0
C=CC[SiH2]CC(C)C,5 ± 2
C/C=C\[SiH2]CC(C)C,5 ± 2
CC(C)C[SiH2]C1CC1,31 ± 2
CC(C)CCC1C[SiH2]1,78 ± 2
CC/C=[SiH]/CC(C)C,87 ± 2

isomer,energy
O=CCCC=C=CCF,0
C=C=C(F)C1CCCO1,19 ± 3
FCC#CC1CCCO1,22 ± 3
OCC/C=C/C#CCF,48 ± 3
C=CCC(O)C#CCF,62 ± 3

isomer,energy
CNC1=C(Cl)B(N)SC1,0
CNC1=C(Cl)B(N)C1S,161 ± 3
CN/C(C=S)=C(\Cl)BN,174 ± 3
CN=C=C(Cl)B(N)CS,182 ± 3
CN[C@@]12S[C@@H]1B(N)[C@H]2Cl,197 ± 3
CN/C(CS)=C(\Cl)B=N,237 ± 3
CN/C(=C\Cl)C(S)B=N,255 ± 3
C/[NH+]=C1/C2[B-](N)(S)C12Cl,293 ± 3
C[NH2+]/[C-]=C(\Cl)B(N)C=S,369 ± 3

isomer,energy
C[C@@H]1[C@H]2P[C@@]2(C)C[C@@H]1[SiH3],0
CC1=C[C@@](C)(P)C[C@@H]1[SiH3],6 ± 3
C[C@@H]1[C@@H]([SiH3])C[C@@]2(P)C[C@@H]12,52 ± 3

isomer,energy
C/C(N)=C(/CO)C(C)C(=O)F,0
C=C(N)C(CC)(CO)C(=O)F,6 ± 3
C=C(N)[C@@]1(CO)[C@H](C)[C@]1(O)F,111 ± 3
CC(=N)[C@@]1(CO)[C@H](C)[C@]1(O)F,111 ± 3

isomer,energy
CC[SiH2]OCC1=C(Cl)CO1,0
C=C(Cl)C(=O)COC(C)[SiH3],58 ± 3
CC([SiH3])OCC1=C(Cl)CO1,174 ± 3
C[C@@H]([SiH3])OCC1=[O+][CH-][C@@H]1Cl,371 ± 9